Calculated reaction energies (gas phase, electronic energies; products apart; closed-shell steps only; from a machine-learned potential)

reaction, reaction energy (kcal/mol)
CC(=O)OC#CC1(F)CC1>>C=C=O.O=C=CC1(F)CC1  1.0 ± 0.7
CC(=O)OC#CC1(F)CC1>>C=CC(F)=C=COC(C)=O  -20.0 ± 0.7
N#C[C@@]12CO[C@@H](CN1)C2>>N#CC1=COC(CN)C1  -3.4 ± 0.6
N#C[C@@]12CO[C@@H](CN1)C2>>N#CC1(CO)CC=CN1  -2.0 ± 0.6
N#C[C@@]12CO[C@@H](CN1)C2>>N#CC1(CO)C=CCN1  1.8 ± 0.6
N#C[C@@]12CO[C@@H](CN1)C2>>CC1CN=C(C#N)CO1  1.1 ± 0.6
N#C[C@@]12CO[C@@H](CN1)C2>>C=COC/C(C#N)=N\C  26.2 ± 0.6
N#C[C@@]12CO[C@@H](CN1)C2>>CNC1(C#N)C=COC1  11.1 ± 0.6
CCNC(CC)CCCl>>C=CC(CC)NCC.Cl  17.4 ± 0.6
CCNC(CC)CCCl>>CC/C=C/CCl.CCN  17.4 ± 0.6
CCNC(CC)CCCl>>CC/C=N/CC.CCCl  13.1 ± 0.6
CCNC(CC)CCCl>>CC.CC/N=C/CCCl  14.0 ± 0.6
OC1(SC#CCF)C(=S)C1=S>>O/C(=[S+]\C#CCF)C([S-])=C=S  -24.9 ± 0.8
OC1(SC#CCF)C(=S)C1=S>>O=C(SC#CCF)C(S)=C=S  -44.0 ± 0.8
OC1(SC#CCF)C(=S)C1=S>>OC1=C(SC(=C=S)CF)C1=S  -32.2 ± 0.8
OC1(SC#CCF)C(=S)C1=S>>FCC=C=S.O=C1SC1=C=S  -19.7 ± 0.8
CC(C)(Cl)[C@@H]([SiH3])[C@@](C)(N)Cl>>CC(=N)C([SiH3])C(C)(C)Cl.Cl  10.1 ± 0.7
CC(C)(Cl)[C@@H]([SiH3])[C@@](C)(N)Cl>>CC(C)=CC(C)(N)Cl.[SiH3]Cl  -8.8 ± 0.7
CC(C)(Cl)[C@@H]([SiH3])[C@@](C)(N)Cl>>C=C(C)[C@@H]([SiH3])[C@@](C)(N)Cl.Cl  20.4 ± 0.7
CC(C)(Cl)[C@@H]([SiH3])[C@@](C)(N)Cl>>CC(C)=C([SiH3])C(C)(N)Cl.Cl  17.1 ± 0.7
CC(C)(Cl)[C@@H]([SiH3])[C@@](C)(N)Cl>>C/C(N)=C(/[SiH3])C(C)(C)Cl.Cl  15.7 ± 0.7
CC(C)(Cl)[C@@H]([SiH3])[C@@](C)(N)Cl>>C=C(N)C([SiH3])C(C)(C)Cl.Cl  13.9 ± 0.7
CC(C)(Cl)[C@@H]([SiH3])[C@@](C)(N)Cl>>CC(=N)Cl.CC(C)(Cl)C[SiH3]  11.2 ± 0.7
CSC(Cl)C1=NOCO1>>C=O.CSC(Cl)N=C=O  -20.6 ± 0.6
CSC(Cl)C1=NOCO1>>C=S.Cl/C=C1/NOCO1  43.7 ± 0.6
CSC(Cl)C1=NOCO1>>CS/C=C(/N=O)OCCl  24.1 ± 0.6
CSC(Cl)C1=NOCO1>>C/[S+]=C(\Cl)C(=N)OC[O-]  36.8 ± 2.1
CSC(Cl)C1=NOCO1>>CSC(Cl)/C=N/OC=O  -5.2 ± 0.6
CSC(Cl)C1=NOCO1>>CS[C@@H](Cl)[C@@]1(N=O)CO1  37.3 ± 0.6
C#C/N=C(/C)CC>>C=C=N/C(C)=C/C  -8.4 ± 0.5
C#C/N=C(/C)CC>>C=C=NC1(C)CC1  0.5 ± 0.5
C#C/N=C(/C)CC>>C#CNC(=C)CC  6.8 ± 0.5
C#C/N=C(/C)CC>>C=C(C)N=C=CC  -7.2 ± 0.5
COC1=C(Cl)[C@@H](C)O[C@H]1O>>CO/C(C=O)=C(\Cl)C(C)O  7.4 ± 0.7
COC1=C(Cl)[C@@H](C)O[C@H]1O>>CO[C@@]12O[C@@H]1O[C@H](C)[C@H]2Cl  9.3 ± 0.7
COC1=C(Cl)[C@@H](C)O[C@H]1O>>C=C/C(Cl)=C(/OC)C(O)O  10.0 ± 0.7
COC1=C(Cl)[C@@H](C)O[C@H]1O>>CO/C=C(\Cl)C(C)OC=O  -5.6 ± 0.7
CC1(N)C(Br)=C1Br>>C/C(N)=C(/Br)[C]Br  -2.7 ± 0.5
CC1(N)C(Br)=C1Br>>C/C(N)=C(\Br)[C]Br  -1.7 ± 0.5
C=CCSP>>C=CC.P=S  16.1 ± 0.3
C=CCSP>>C1CPSC1  -23.9 ± 0.3
C=CCSP>>CC1CSP1  -10.4 ± 0.3
C=CCSP>>C/C=C/SP  -1.3 ± 0.3
C[C@@]1(P)SC[C@@H](F)[C@H]1F>>CC(=P)[C@H](F)[C@H](F)CS  15.3 ± 0.6
C[C@@]1(P)SC[C@@H](F)[C@H]1F>>C[C@@]1(P)SC=C[C@H]1F.F  9.4 ± 0.6
C[C@@]1(P)SC[C@@H](F)[C@H]1F>>C=C(P)[C@H](F)[C@H](F)CS  18.2 ± 0.6
C[C@@]1(P)SC[C@@H](F)[C@H]1F>>CC1(P)CC(F)(F)CS1  -9.4 ± 0.6
C[C@@]1(P)SC[C@@H](F)[C@H]1F>>CC(=P)SCC(F)CF  16.3 ± 0.6
O[C@@]1(S)C[C@@H]2C[C@@H]21>>O=C1C[C@@H]2C[C@H]12.S  6.2 ± 0.5
O[C@@]1(S)C[C@@H]2C[C@@H]21>>O.S=C1C[C@@H]2C[C@H]12  9.1 ± 0.5
O[C@@]1(S)C[C@@H]2C[C@@H]21>>C=CCCC(O)=S  -26.0 ± 0.5
O[C@@]1(S)C[C@@H]2C[C@@H]21>>C=CC/C=C(/O)S  -9.8 ± 0.5
O[C@@]1(S)C[C@@H]2C[C@@H]21>>C=CC/C=C(\O)S  -10.9 ± 0.5
O[C@@]1(S)C[C@@H]2C[C@@H]21>>C[C@@H]1C[C@@H]1C(O)=S  -23.4 ± 0.5
O[C@@]1(S)C[C@@H]2C[C@@H]21>>O=C(S)CC1CC1  -22.2 ± 0.5